Calculated reaction energies (gas phase, electronic energies; reactants and products apart; closed-shell steps only)

product, reaction energy (kJ/mol)

Start: C/C=N/N=C/Cl.NOC(P)=C=S
C/C=N/N(CCl)C(=S)C(=P)ON	-151 ± 4  (addition)


Start: N[C@H]1C[C@@H]2C[C@@H]2S1
C=C1CCC(N)S1	-53 ± 2


Start: C=CC(=O)S.CC#CC(N)O
CC1=C(C(N)O)OC(S)=CC1	-156 ± 3  ([4+2] cycloaddition)
CC1=C(C(N)O)CC=C(S)O1	-150 ± 3  ([4+2] cycloaddition)
C=CC(O)(S)C(C)=C=C(N)O	-37 ± 3  (addition)
C=C[C@](O)(S)O[C@H](N)C#CC	+2 ± 3  (addition)
C=CC(=S)O[C@H](C)[C-]1[NH2+][C@H]1O	+105 ± 3


Start: CCC(NCO)O[SiH2]SC
CC/C=N/CO.CS[SiH2]O	+58 ± 3
C=O.CCC(N)O[SiH2]SC	+79 ± 3  (loss of formaldehyde)
C=NC(CC)O[SiH2]SC.O	+62 ± 3  (loss of water)
C=S.CCC(NCO)O[SiH3]	+220 ± 3
C/C=C/O[SiH2]SC.NCO	+103 ± 3


Start: O=C=CPC1=CCO1
C=CC(=O)PC=C=O	-108 ± 2  (ring opening)
O=C1C=[PH]=C=CCO1	+85 ± 2  ([1,4] shift of a group)
O=C/C=P\C1=CCO1	+14 ± 2  ([1,3] hydrogen shift)
C#COC1COC1=P	+171 ± 2  ([3,3] sigmatropic shift)
O=C=C/P=C1/CCO1	-44 ± 2  ([1,3] hydrogen shift)
C#CPC=C=O.C=O	+76 ± 2  (retro-[2+2] cycloaddition)


Start: Oc1nccc([SiH3])n1
O=c1nccc([SiH3])[nH]1	+8 ± 2  (hydrogen shift)
O[C@H]1N=C[C@@H]2[SiH2]C2=N1	+268 ± 2


Start: C[C@H]1CC[C@@H]1C(=O)N=O
C=CCC/C=C(/O)N=O	-1 ± 9


Start: NSC1(O)CCCSC1
O=C1CCCSC1.[NH3+][S-]	+129 ± 3
NS.O=C1CCCSC1	+68 ± 3
NS.OC1=CSCCC1	+106 ± 3
NSC1=CCCSC1.O	+63 ± 3  (loss of water)
C=CCC(O)(CS)SN	+85 ± 3
CCCSCC(=O)SN	+13 ± 3